Easiest reactions found, calculated (electronic energies, gas phase; relative to separate molecules; machine-learned potential, ±0.5 kcal/mol)

product, barrier, reaction energy (kcal/mol)

Reactions of C=COC.O=C/C=C/C1CO1
CO[C@H]1C[C@@H]([C@@H]2CO2)C=CO1	19	-30  ([4+2] cycloaddition)
CO[C@H](C)[C@@H](C=C=O)[C@H]1CO1	48	-20  (addition)

---

Reactions of C=COC.O=C/C=C/c1ccc(F)cc1
CO[C@H]1COC=C[C@@H]1c1ccc(F)cc1	33	-20  ([4+2] cycloaddition)